Isomers by computed energy, kJ/mol (gas phase, electronic energies; best shapes found; machine-learned potential, ±2 kJ/mol)

CCC(=C=O)CCC#N  0
CCC1=C(O)C(C#N)C1  41
CCC(=C=O)CC=C=N  110

CC[C@]1(CO)CCC[C@H](C)O1  0
C/C=C/CCC(O)(CC)CO  58
CCCC(C)O/C(=C/O)CC  90